Easiest reactions found, calculated (gas phase, no zero-point energy; reactants and products apart; closed-shell steps only)

# C/C=C(\OCS)C(C)O
→ C=S.CCC(=O)C(C)O: barrier 32 ± 1 kcal/mol, ΔE 2 ± 1 kcal/mol
→ C/C=C(\O)C(C)O.C=S: barrier 42 ± 1 kcal/mol, ΔE 14 ± 1 kcal/mol
→ C.C/C=C(/C=O)OCS: barrier 91 ± 1 kcal/mol, ΔE 13 ± 1 kcal/mol

---

# C=C1OCCC(SC)=C1O
→ C/[S+]=C1/CCOC(C)=C1[O-]: barrier 47 ± 1 kcal/mol, ΔE 19 ± 1 kcal/mol
→ C/[S+]=C1\CCOC(C)=C1[O-]: barrier 48 ± 1 kcal/mol, ΔE 19 ± 1 kcal/mol
→ C.C=C1OCCC(=S)C1=O: barrier 63 ± 1 kcal/mol, ΔE 20 ± 1 kcal/mol
→ CSC1=CCOC(C)=C1O: barrier 70 ± 1 kcal/mol, ΔE 4 ± 1 kcal/mol
→ C=C/C(SC)=C(/O)C(=C)O: barrier 79 ± 1 kcal/mol, ΔE 15 ± 1 kcal/mol
→ CC1=C(O)C2(CCO1)CS2: barrier 84 ± 1 kcal/mol, ΔE -1 ± 1 kcal/mol

---

# FCC(F)CBr.O=C(F)C1CC1
→ F.O=C(C1CC1)[C@@H](Br)[C@H](F)CF: barrier 68 ± 1 kcal/mol, ΔE 5 ± 1 kcal/mol
→ O[C@@](F)(C1CC1)[C@@H](Br)[C@@H](F)CF: barrier 84 ± 1 kcal/mol, ΔE -1 ± 1 kcal/mol
→ O=C(F)[C@@H](F)CCC[C@@H](F)CBr: barrier 107 ± 3 kcal/mol, ΔE -26 ± 1 kcal/mol